Lowest calculated barriers found (gas phase, electronic energies; reactants and products apart)

{
  "reactant": "C=C(N)C(=O)O.CC1=C(S)SC1",
  "reactions_kj_mol": [
    {
      "product": "C[C@@](N)(C(=O)O)[C@@]1(C)CSC1=S",
      "barrier": 41,
      "reaction_energy": -135,
      "error": 4,
      "type": "addition"
    },
    {
      "product": "CC1(C/C(N)=C(/[O-])O)CSC1=[SH+]",
      "barrier": 99,
      "reaction_energy": 65,
      "error": 9,
      "type": "addition"
    },
    {
      "product": "CC1=CS[C@]1(S)[C@@](C)(N)C(=O)O",
      "barrier": 137,
      "reaction_energy": -76,
      "error": 4,
      "type": "addition"
    },
    {
      "product": "C[C@H]1CS[C@]1(S)CC(=N)C(=O)O",
      "barrier": 168,
      "reaction_energy": -92,
      "error": 4,
      "type": "addition"
    }
  ]
}


{
  "reactant": "CCC(=N/O)/N=C(\\C)CC",
  "reactions_kj_mol": [
    {
      "product": "CC/C(N=O)=N/C(C)CC",
      "barrier": 189,
      "reaction_energy": 100,
      "error": 9,
      "type": "[1,5] hydrogen shift"
    },
    {
      "product": "CCC(/N=C(\\C)CC)=[NH+]/[O-]",
      "barrier": 230,
      "reaction_energy": 43,
      "error": 3,
      "type": "[1,2] hydrogen shift"
    },
    {
      "product": "C/C=C(\\C)N/C(CC)=N\\O",
      "barrier": 286,
      "reaction_energy": 32,
      "error": 3,
      "type": "[1,3] hydrogen shift"
    },
    {
      "product": "C/C=C(/N=C(\\C)CC)NO",
      "barrier": 293,
      "reaction_energy": 76,
      "error": 3,
      "type": "[1,3] hydrogen shift"
    },
    {
      "product": "C=C.CCC(C)N=C=NO",
      "barrier": 298,
      "reaction_energy": 189,
      "error": 3,
      "type": "loss of ethylene"
    }
  ]
}